Computed reactions, easiest found (gas phase, electronic energies; products apart; closed-shell steps only; from a machine-learned potential)

reaction, barrier, reaction energy (kJ/mol)
CC#CCCC(Br)OC -> C=C(Br)OC.C=C=CC | 279 ± 3 | 131 ± 3
CC#CCCC(Br)OC -> C#CC.C=CC(Br)OC | 489 ± 3 | 125 ± 3
CC#CC(Br)CC -> CCC=C=C(C)Br | 196 ± 9 | 4 ± 2
CC#CC(Br)CC -> Br.CC#C/C=C\C | 206 ± 2 | 67 ± 2
CC#CC(Br)CC -> Br.CC#C/C=C/C | 207 ± 2 | 69 ± 2
CC#CC(Br)CC -> Br.C=C=C=CCC | 222 ± 2 | 124 ± 2
CC#CC(Br)CC -> C=C.CC=C=CBr | 261 ± 2 | 130 ± 2
CC#CC(Br)CC -> CC#CCC(C)Br | 274 ± 2 | -12 ± 2
CC#CC(Br)CC -> CC#CC(C)CBr | 298 ± 2 | -5 ± 2
CC#CC(Br)CC -> C[C@@H]1CC[C@@H]2[Br+][C-]12 | 322 ± 2 | 161 ± 2
COC(=O)C(Br)CCCC#N -> Br.COC(=O)/C=C\CCC#N | 256 ± 3 | 72 ± 3
COC(=O)C(Br)CCCC#N -> C=C=N.C=CC(Br)C(=O)OC | 302 ± 4 | 218 ± 3
COC(=O)C(Br)CCCC#N -> C=CCC#N.CO/C(O)=C\Br | 310 ± 3 | 234 ± 3
COC(=O)C(Br)CCCC#N -> CO[C@@]1(O)[C@@H](Br)CC[C@@H]1C#N | 323 ± 3 | 31 ± 3
COC(=O)C(Br)CCCC#N -> CO.N#CCCCC(Br)=C=O | 336 ± 3 | 188 ± 3
COC(=O)C(Br)CCCC#N -> COC(=O)[C@@H](Br)[C@@H]1CC[C]N1 | 360 ± 3 | 159 ± 3
COC(=O)C(Br)CCCC#N -> COC(=O)C(Br)CCC=C=N | 387 ± 3 | 110 ± 3
N#CCC(Br)CCBr -> Br.N#C/C=C\CCBr | 230 ± 2 | 82 ± 2
N#CCC(Br)CCBr -> Br.N#CC/C=C/CBr | 250 ± 2 | 89 ± 2
N#CCC(Br)CCBr -> Br.C=CC(Br)CC#N | 260 ± 2 | 93 ± 2
N#CCC(Br)CCBr -> Br/C=C\CBr.C=C=N | 315 ± 2 | 220 ± 2
N#CCC(Br)CCBr -> C[C@@H](Br)[C@H](Br)CC#N | 324 ± 2 | 4 ± 2
N#CCC(Br)CCBr -> N=C=CC(Br)CCBr | 381 ± 2 | 107 ± 2
CCC(Br)CC#N -> Br.CC/C=C/C#N | 234 ± 2 | 83 ± 2
CCC(Br)CC#N -> Br.C/C=C/CC#N | 240 ± 2 | 86 ± 2
CCC(Br)CC#N -> CC(CBr)CC#N | 303 ± 2 | -4 ± 2
CCC(Br)CC#N -> C/C=C/Br.C=C=N | 315 ± 2 | 217 ± 2
CCC(Br)CC#N -> C/C=C\Br.C=C=N | 317 ± 2 | 215 ± 2
CCC(Br)CC#N -> CCC(C#N)CBr | 334 ± 2 | 7 ± 2
CCC(Br)CC#N -> CCC(Br)C=C=N | 378 ± 2 | 109 ± 2
CCC(Br)CC#N -> C[C@@H]1N[C]C[C@H]1Br | 380 ± 2 | 161 ± 2
CCC(Br)CC#N -> CCC1(Br)CC1=N | 468 ± 2 | 169 ± 2
OCCCC(Br)c1ccco1 -> OCCC/C=C1\C=CC(Br)O1 | 172 ± 3 | 49 ± 3
OCCCC(Br)c1ccco1 -> Br[C@@H]1CCCO[C@H]2C=CO[C@H]12 | 280 ± 3 | 43 ± 3
OCCCC(Br)c1ccco1 -> C=CCC(Br)c1ccco1.O | 299 ± 3 | 51 ± 3
OCCCC(Br)c1ccco1 -> Br[C@@H]1CCCO[C@@H]2C=CO[C@@H]12 | 305 ± 3 | 50 ± 3
OCCCC(Br)c1ccco1 -> O=C/C=C\C=C(/Br)CCCO | 341 ± 3 | 67 ± 3
OCCCC(Br)c1ccco1 -> C=O.CCC(Br)c1ccco1 | 391 ± 3 | 75 ± 3
ClCC(Br)CCC1CC1 -> Br.Cl/C=C/CCC1CC1 | 230 ± 3 | 92 ± 3
ClCC(Br)CCC1CC1 -> Br.ClC/C=C/CC1CC1 | 232 ± 3 | 86 ± 3
ClCC(Br)CCC1CC1 -> C=C(Br)CCC1CC1.Cl | 266 ± 3 | 76 ± 3
ClCC(Br)CCC1CC1 -> C=CCCCC(Br)CCl | 291 ± 9 | -26 ± 3
ClCC(Br)CCC1CC1 -> C/C=C/CCC(Br)CCl | 302 ± 9 | -37 ± 3
ClCC(Br)CCC1CC1 -> CC/C=C/CC(Br)CCl | 331 ± 3 | -29 ± 3
ClCC(Br)CCC1CC1 -> CC/C=C\CC(Br)CCl | 335 ± 9 | -31 ± 3
CC(=O)NCCCBr -> C/C(O)=N\CCCBr | 184 ± 2 | 50 ± 2
CC(=O)NCCCBr -> C=C(O)NCCCBr | 285 ± 2 | 113 ± 2
CC(=O)NCCCBr -> CC(=N)OCCCBr | 310 ± 2 | 65 ± 2
CC(=O)NCCCBr -> Br.C=CCNC(C)=O | 343 ± 2 | 94 ± 3
CC(=O)NCCCBr -> C.O=C=NCCCBr | 361 ± 2 | 67 ± 2
CC(=O)NCCCBr -> C=NC(C)=O.CCBr | 431 ± 2 | 137 ± 2
CCCCC(Br)[N+](=O)[O-] -> CCC/C=C/Br.O=NO | 211 ± 3 | 68 ± 3
CCCCC(Br)[N+](=O)[O-] -> CC[C@@H]1C[C@@H](Br)N(O)O1 | 257 ± 9 | 12 ± 3
CCCCC(Br)[N+](=O)[O-] -> CCCCC(Br)ON=O | 265 ± 3 | -9 ± 3
CCCCC(Br)[N+](=O)[O-] -> CCCC/C(Br)=[N+](/[O-])O | 274 ± 3 | 56 ± 3
CCCCC(Br)[N+](=O)[O-] -> CCCC/C(Br)=[N+](\[O-])O | 280 ± 3 | 55 ± 3
CCC(Br)C(F)(F)F -> Br.C/C=C/C(F)(F)F | 266 ± 2 | 77 ± 2
CCC(Br)C(F)(F)F -> CCC(F)C(F)(F)Br | 297 ± 2 | 58 ± 2
CCC(Br)C(F)(F)F -> CCC(Br)=C(F)F.F | 324 ± 2 | 134 ± 2
CCC(Br)C(F)(F)F -> CC(CBr)C(F)(F)F | 341 ± 2 | -12 ± 2
CCC(Br)C(F)(F)F -> C=C.FC(F)(F)CBr | 452 ± 2 | 119 ± 2
OB(O)CCCBr -> Br.C=CCB(O)O | 237 ± 2 | 71 ± 2
OB(O)CCCBr -> Br.OB1CCCO1 | 254 ± 2 | 53 ± 2
OB(O)CCCBr -> CCCBr.O=BO | 273 ± 2 | 93 ± 2
OB(O)CCCBr -> Br.OB(O)C1CC1 | 281 ± 2 | 96 ± 2
OB(O)CCCBr -> CCC(Br)B(O)O | 448 ± 2 | -21 ± 2
O=CCCC(Br)CO -> O/C=C/CC(Br)CO | 292 ± 2 | 32 ± 2
O=CCCC(Br)CO -> C=C(Br)CCC=O.O | 301 ± 2 | 53 ± 2
O=CCCC(Br)CO -> C=CC(Br)CO.C=O | 322 ± 3 | 131 ± 2
O=CCCC(Br)CO -> CCC(Br)COC=O | 328 ± 2 | -51 ± 2
O=CCCC(Br)CO -> OC[C@@]1(Br)CC[C@@H]1O | 388 ± 2 | 43 ± 2
O=CCCC(Br)CO -> C=O.O=CCCCBr | 411 ± 2 | 84 ± 2